Isomers, calculated energies in kcal/mol (gas phase, no zero-point energy; best shapes found)

| isomer | energy |
|---|---|
| C=CC(CCl)S/C=C\c1ccco1 | 0.0 |
| S=CC(C/C=C/CCl)c1ccco1 | 2.2 ± 0.9 |
| S=CC(C/C=C\CCl)c1ccco1 | 2.4 ± 0.9 |

---

| isomer | energy |
|---|---|
| C=N/C(=C/C)COC=S | 0.0 |
| C=N/C(=C\C)COC=S | 0.7 ± 0.7 |
| C=CC(C=S)(CO)N=C | 9.7 ± 0.7 |
| C=C[C@@]1(N=C)CO[C@H]1S | 17.3 ± 0.7 |

---

| isomer | energy |
|---|---|
| C=C([S-])C1NC=CC=[N+]1C | 0.0 |
| CC(=S)C1NC=C=CN1C | 40.0 ± 0.7 |
| C[N-]C=C=C/[NH+]=C\C(C)=S | 60.6 ± 2.1 |

---

| isomer | energy |
|---|---|
| C=CCC(C=S)Cc1ccccc1 | 0.0 |
| C=CCS/C=C/Cc1ccccc1 | 0.8 ± 0.9 |
| C=CCS[C@@H]1[C@@H]2C=C[C@H]3C(=C2)C[C@@H]13 | 66.2 ± 0.9 |

---

| isomer | energy |
|---|---|
| N#CC[C@@H]1S[C@@H]2[C@H]1C[C@@H]2Br | 0.0 |
| N#CC/C=C/CC(Br)C=S | 0.4 ± 0.7 |
| N#CC/C=C\CC(Br)C=S | 1.1 ± 0.7 |
| C=CC(CC#N)S/C=C\Br | 4.0 ± 0.7 |
| C=C[C-](CC#N)/[S+]=C\CBr | 29.5 ± 0.7 |
| C=C=NC/C=C\S/C=C\Br | 34.1 ± 0.7 |

---

| isomer | energy |
|---|---|
| [S-][SiH]1OC=[NH+]CO1 | 0.0 |
| C=[O+][SiH]([S-])OC=N | 33.0 ± 0.5 |
| N=CO[SiH]1COS1 | 54.3 ± 0.5 |